Loss of ammonia, calculated barrier and reaction energy (electronic energies, gas phase; products apart; closed-shell steps only)

barrier, reaction energy in kcal/mol
C[C@H]1O[C@@](N)(NN)NN1C | CC1OC(NN)=NN1C.N | 64.5 ± 0.7 | +4.5 ± 0.7
C=CC(C)CCN | C=CC(C)C=C.N | 73.8 ± 0.5 | +15.0 ± 0.5
NOC/C(F)=C\O | N.O=C/C(F)=C\O | 62.3 ± 0.5 | -42.4 ± 0.5
CCB(N)C(C)N | C=CB(N)CC.N | 71.9 ± 0.5 | +13.3 ± 0.5
CC(NN)[SiH2]N | CC(=N)[SiH2]N.N | 61.3 ± 0.5 | -15.1 ± 0.4
C[C@H](N)[C@H](C)CF | C/C=C(\C)CF.N | 69.4 ± 0.5 | +14.4 ± 0.5
NC1C=C(CF)CCN1 | FCC1=CCNC=C1.N | 58.2 ± 0.6 | +11.8 ± 0.6
NC(O)C=C=C=O | N.O=C=C=CC=O | 40.7 ± 0.5 | +13.5 ± 0.5
CC/C=C/C(C)(C)ON | CC/C=C/C(=O)CC.N | 71.3 ± 2.1 | -36.6 ± 0.6
CCC/C(C)=C(\F)C(N)N | CCC/C(C)=C(\F)C=N.N | 57.5 ± 0.7 | +12.4 ± 0.7